Ring closure (ring of 4): 12 computed examples (electronic energies, gas phase; closed-shell steps only)

(barrier, reaction energy; kcal/mol)
C=C/C(F)=C\OCF | FCOC1CC=C1F | 49.7 ± 0.6 | 4.8 ± 0.6
C=CC(CC)=C1CC1 | CCC1=CCC12CC2 | 44.1 ± 0.3 | 1.3 ± 0.3
C=C/N=C(\C=O)CC | CCC1(C=O)CC=N1 | 28.7 ± 0.6 | 3.7 ± 0.6
C=C/C(=C\OC)SCN | COC1CC=C1SCN | 55.7 ± 0.6 | 12.5 ± 0.6
C/C=C\C1=C(N)CC1 | C[C@H]1C=C2CC[C@]21N | 66.9 ± 0.6 | 36.8 ± 0.6
C=C(CF)C(=C)C(C)Cl | CC(Cl)C1=C(CF)CC1 | 44.9 ± 0.6 | 5.7 ± 0.6
C=CC(=C)OCC(C)=N | CC(=N)COC1=CCC1 | 49.4 ± 0.7 | 9.6 ± 0.6
C/C(OP)=C(\C#N)N(C)C | CN(C)C1=C=NC1(C)OP | 82.0 ± 0.7 | 68.8 ± 0.7
CC1C=C(C=N)OC1 | C[C@H]1COC2=CN[C@H]21 | 65.9 ± 0.6 | 38.1 ± 0.6
C=C1CC(CC)SC1=C=O | CCC1CC2=C(S1)C(=O)C2 | 34.1 ± 0.7 | 4.7 ± 0.7
C=CC(=S)C#N | N#CC1=CCS1 | 31.3 ± 0.4 | 2.8 ± 0.4
C=C1C(=O)CSC1C | CC1SCC2=C1CO2 | 65.4 ± 0.6 | 41.2 ± 0.6